Isomers, calculated energies in kcal/mol (gas phase, no zero-point energy; best shapes found; machine-learned potential)

C[C@@H]1[C@@](C)(O)OC[C@@]1(C)F  0.0
CC(=O)[C@@H](C)[C@](C)(F)CO  4.1 ± 0.7
C=C(O)[C@@H](C)[C@](C)(F)CO  14.7 ± 0.7

---

CC1=CCCN1CS  0.0
CC1=[N+](C[S-])CCC1  12.4 ± 0.6
C=NCC/C=C(/C)S  12.9 ± 0.6
CC1=CCC[NH+]1C[S-]  24.2 ± 0.6
[CH2-][SH+]C1CCN=C1C  46.8 ± 0.6

---

CPN(SS)C1=CC1  0.0
CP[N+](S[S-])=C1CC1  0.3 ± 0.6
C/P=[N+](\SS)[C-]1CC1  12.8 ± 2.1

---

CO[C@H](C)[C@@H]1CCS[C@@H]1C  0.0
CO[C@H](C)[C@@]1(C)CS[C@@H]1C  12.1 ± 0.7
C=C([C@@H](C)OC)[C@@H](C)SC  17.3 ± 0.7
C/C=C(/CSC)C(C)OC  18.9 ± 0.7

---

CC(=O)C(/C=N/O)CN  0.0
C/C(O)=C(\C=N/O)CN  9.1 ± 0.6
C=C(O)C(/C=N/O)CN  11.9 ± 0.6
C[C@@]1(O)[C@H](CN)[C@H]1N=O  30.7 ± 0.6
C[C@]1(O)/C(=N\O)[C@H]1CN  34.2 ± 0.6

---

NC1=C(F)C(=O)CO1  0.0
N=C1OCC(O)=C1F  7.2 ± 0.6
Nc1occ(O)c1F  13.0 ± 0.6
[NH2+]=C1OC=C([O-])C1F  42.4 ± 0.6
[NH2+]=C=C(F)/C(O)=C\[O-]  47.3 ± 0.6

---

C=C=C(CC)/N=C/C(C)=N  0.0
C=C=C(CC)/N=C/C(=C)N  0.1 ± 0.7
C=C/C(CC)=N\C1NC1=C  16.9 ± 0.7

---

C=C1N=NC[C@@](C)(CC)[C@H]1N  0.0
C=C1[N-][NH+]=C[C@@](C)(CC)[C@H]1N  6.7 ± 0.8
C=C=NNCC(C)(C=N)CC  22.5 ± 0.8

---

CC=C=CC(=O)Br  0.0
C/C=C(/O)C#CBr  26.0 ± 0.5
CC=C=C=C(O)Br  30.1 ± 0.5

---

CNC1=NCC=CO1  0.0
C/N=C1/NCC=CO1  4.7 ± 0.6
CNC1N=CC=CO1  9.6 ± 0.6
CN[C@@]12N=CC[C@@H]1O2  20.0 ± 0.6
C/N=C1/OCC2CN12  22.0 ± 0.6